Calculated reaction path (gas phase, no zero-point energy; machine-learned potential, ±0.6 kcal/mol)

COC(O)(CO)SC → COC(=O)CO.CS (loss of methanethiol)

18
reactant, positions in Å
C 0.392 1.501 1.109
O 0.623 0.117 0.856
C -0.278 -0.557 0.032
O -1.464 0.182 -0.015
C -0.466 -1.943 0.654
O -0.963 -1.851 1.964
S 0.383 -0.869 -1.657
C 0.884 0.793 -2.129
H -0.511 1.646 1.698
H 0.311 2.078 0.191
H 1.260 1.831 1.672
H -2.005 -0.194 -0.715
H -1.192 -2.507 0.069
H 0.495 -2.460 0.618
H -0.362 -1.272 2.442
H 1.689 1.141 -1.487
H 1.250 0.718 -3.150
H 0.044 1.483 -2.101

18
transition state, 33.3 kcal/mol above the reactant
C 0.281 1.730 1.131
O 0.463 0.300 1.162
C -0.401 -0.425 0.500
O -1.461 0.135 0.027
C -0.296 -1.893 0.842
O -0.766 -2.086 2.165
S -0.018 -0.966 -1.963
C 0.690 0.651 -2.393
H -0.646 1.991 1.630
H 0.260 2.078 0.103
H 1.136 2.133 1.659
H -1.354 -0.324 -1.001
H -0.948 -2.453 0.181
H 0.732 -2.221 0.710
H -0.096 -1.761 2.770
H 1.688 0.747 -1.969
H 0.764 0.736 -3.474
H 0.061 1.463 -2.029

18
product, -9.6 kcal/mol relative to the reactant
C 0.106 1.893 1.477
O 0.055 0.477 1.686
C -0.742 -0.187 0.836
O -1.355 0.339 -0.057
C -0.719 -1.675 1.094
O -0.331 -2.039 2.395
S 0.436 -1.367 -2.589
C 1.027 0.343 -2.643
H -0.883 2.323 1.602
H 0.469 2.114 0.477
H 0.790 2.275 2.226
H -0.856 -1.073 -2.413
H -1.724 -2.054 0.923
H -0.064 -2.102 0.329
H 0.391 -1.465 2.657
H 2.109 0.302 -2.567
H 0.753 0.823 -3.577
H 0.626 0.904 -1.804

Changing bonds at start, saddle and product (Å; atoms numbered as listed): C3–S7 1.84, 2.55, 3.81; O4–H12 0.96, 1.13, 2.79; S7–H12 2.65, 1.77, 1.34


C/C(F)=C(\O)C(C)C → CC(C)C(=O)C(C)F ([1,3] hydrogen shift)

19
reactant, positions in Å
C -0.692 2.213 -1.457
C -0.477 1.078 -0.526
F -1.176 1.234 0.634
C 0.277 -0.015 -0.653
O 1.037 -0.258 -1.773
C 0.426 -1.105 0.373
C -0.903 -1.785 0.702
C 1.120 -0.596 1.636
H -0.334 3.144 -1.018
H -1.755 2.329 -1.669
H -0.181 2.070 -2.408
H 0.968 0.482 -2.380
H 1.076 -1.842 -0.100
H -1.592 -1.085 1.169
H -0.735 -2.612 1.391
H -1.371 -2.180 -0.198
H 0.499 0.138 2.146
H 2.075 -0.132 1.395
H 1.305 -1.423 2.322

19
transition state, 57.7 kcal/mol above the reactant
C -1.035 1.674 -1.575
C -0.004 1.415 -0.495
F -0.541 1.759 0.737
C 0.646 0.137 -0.534
O 1.565 0.219 -1.430
C 0.469 -1.085 0.294
C -1.007 -1.412 0.490
C 1.179 -0.868 1.639
H -1.203 2.745 -1.668
H -1.986 1.196 -1.326
H -0.689 1.299 -2.536
H 1.275 1.424 -1.322
H 0.977 -1.891 -0.239
H -1.513 -0.596 1.003
H -1.109 -2.313 1.095
H -1.506 -1.585 -0.462
H 0.724 -0.042 2.180
H 2.236 -0.651 1.494
H 1.089 -1.771 2.239

19
product, -12.8 kcal/mol relative to the reactant
C -0.949 1.566 -1.617
C 0.150 1.388 -0.592
F -0.378 1.618 0.675
C 0.772 -0.001 -0.700
O 1.499 -0.197 -1.651
C 0.470 -1.090 0.308
C -1.031 -1.337 0.459
C 1.131 -0.803 1.657
H -1.353 2.573 -1.546
H -1.750 0.853 -1.435
H -0.547 1.409 -2.615
H 0.949 2.113 -0.743
H 0.934 -1.978 -0.122
H -1.528 -0.486 0.920
H -1.189 -2.207 1.095
H -1.501 -1.539 -0.502
H 0.699 0.076 2.131
H 2.204 -0.646 1.543
H 0.985 -1.656 2.318

Bond lengths, start to saddle to product (Å; atoms in order): O5–H12 0.96, 1.24, 2.54; C2–H12 2.43, 1.52, 1.09


C=CC(=O)C(=O)C=O → C=CC(O)=C=O.[C-]#[O+] (loss of carbon monoxide)

12
reactant, positions in Å
C -1.018 0.246 -2.271
C -0.684 0.670 -1.050
C 0.023 -0.233 -0.121
O 0.338 -1.380 -0.376
C 0.398 0.336 1.247
O 0.226 1.497 1.517
C 1.022 -0.637 2.262
O 1.379 -0.235 3.338
H -1.536 0.888 -2.967
H -0.772 -0.759 -2.583
H -0.907 1.666 -0.698
H 1.112 -1.686 1.955

12
transition state, 44.8 kcal/mol above the reactant
C -1.240 -0.076 -1.776
C -0.509 0.672 -0.942
C 0.664 0.119 -0.257
O 0.968 -1.135 -0.308
C 1.082 0.772 0.933
O 1.669 1.622 1.493
C 0.413 -0.779 2.012
O 0.086 -0.738 3.112
H -2.070 0.346 -2.321
H -0.999 -1.120 -1.923
H -0.724 1.721 -0.787
H 0.654 -1.449 0.932

12
product, 7.5 kcal/mol relative to the reactant
C -1.292 -0.155 -1.256
C -0.437 0.712 -0.699
C 0.889 0.340 -0.250
O 1.371 -0.947 -0.405
C 1.711 1.233 0.298
O 2.435 2.021 0.751
C -0.439 -1.375 2.098
O -1.201 -1.113 2.884
H -2.273 0.165 -1.569
H -1.014 -1.186 -1.418
H -0.722 1.746 -0.553
H 0.966 -1.484 0.287

Changing bonds at start, saddle and product (Å; atoms numbered as listed): C5–C7 1.54, 2.00, 3.83; C7–H12 1.10, 1.29, 2.29; O4–H12 2.48, 1.32, 0.96